Computed activation energies (gas phase, electronic energies; closed-shell steps only; ±3 kJ/mol)

{
  "reactant": "C=CC(CCCN)SCS",
  "reactions_kj_mol": [
    {
      "product": "C=CC(S)CCCN.C=S",
      "barrier": 183
    },
    {
      "product": "C/C=C\\SCS.C=CCN",
      "barrier": 245
    },
    {
      "product": "NCCCC1CCSCS1",
      "barrier": 297
    },
    {
      "product": "SCSC1CCCNCC1",
      "barrier": 385
    },
    {
      "product": "C=CC(CC)SCS.C=N",
      "barrier": 451
    }
  ]
}

---

{
  "reactant": "CSC(C)NC(C)=O",
  "reactions_kj_mol": [
    {
      "product": "C/C=N/C(C)=O.CS",
      "barrier": 250,
      "type": "loss of methanethiol"
    },
    {
      "product": "C=CNC(C)=O.CS",
      "barrier": 285,
      "type": "loss of methanethiol"
    },
    {
      "product": "C=C(O)NC(C)SC",
      "barrier": 292,
      "type": "[1,3] hydrogen shift"
    },
    {
      "product": "C[C@@H]1N[C@](C)(O)CS1",
      "barrier": 304
    },
    {
      "product": "C.CSC(C)N=C=O",
      "barrier": 363,
      "type": "loss of methane"
    }
  ]
}